Computed reactions and barriers (gas phase, no zero-point energy; relative to separate molecules; ±9 kJ/mol)

C[Si](C)(O)[N:1]=[S:2].O=[C:5]=[CH:4]N[NH2:3] → C[Si](C)(O)[N:1]1[S:2][NH:3]N[CH:4]1[CH:5]=O (two become one): broken N3–H6; formed N1–C4, S2–N3, C5–H6; energy change -219 kJ/mol   activation energy 125 kJ/mol

C[Si:2](O)(N=S)[CH3:1].NN[CH:3]=[C:4]=O → C[Si@@:2](O)(N=S)[C@H:3](NN)[C:4](=O)[CH3:1] (two become one): broken C1–Si2; formed C1–C4, Si2–C3; energy change -141 kJ/mol   activation energy 177 kJ/mol

C[Si](O)(N=S)[CH3:1].NNC=[C:2]=[O:3] → C[Si](O)(N=S)[CH2:1]/[C:2](=C/NN)[OH:3] (addition): broken C1–H4; formed C1–C2, H4–O3; energy change -107 kJ/mol   activation energy 294 kJ/mol